Lowest calculated barriers found (electronic energies, gas phase; reactants and products apart; closed-shell steps only; machine-learned potential)

{
  "reactant": "C=CC1=C(O)COCC1",
  "reactions_kcal_mol": [
    {
      "product": "C/C=C1/CCOCC1=O",
      "barrier": 24,
      "reaction_energy": -7,
      "error": 1,
      "type": "[1,5] hydrogen shift"
    },
    {
      "product": "OC12CC=C1CCOC2",
      "barrier": 56,
      "reaction_energy": 14,
      "error": 1,
      "type": "ring closure (ring of 4)"
    },
    {
      "product": "C=CC(C=C)=C(O)CO",
      "barrier": 77,
      "reaction_energy": 11,
      "error": 1
    }
  ]
}

---

{
  "reactant": "C=CCOC/C=C/C(F)(F)F",
  "reactions_kcal_mol": [
    {
      "product": "C=CC.O=C/C=C/C(F)(F)F",
      "barrier": 45,
      "reaction_energy": 1,
      "error": 1,
      "type": "loss of propene"
    },
    {
      "product": "FC(F)(F)C1C=COCCC1",
      "barrier": 45,
      "reaction_energy": -25,
      "error": 1
    },
    {
      "product": "C=CC=O.C=CCC(F)(F)F",
      "barrier": 46,
      "reaction_energy": -2,
      "error": 1
    },
    {
      "product": "C=CCO/C=C/C=C(F)F.F",
      "barrier": 87,
      "reaction_energy": 21,
      "error": 1,
      "type": "loss of hydrogen fluoride"
    }
  ]
}

---

{
  "reactant": "C1OC2(CO2)O1.FC#CN1C=C1",
  "reactions_kcal_mol": [
    {
      "product": "FC#C[N+]12[CH-]C1OC1(C2)OCO1",
      "barrier": 29,
      "reaction_energy": -34,
      "error": 1
    }
  ]
}

---

{
  "reactant": "CCC(C=S)=C(C)C",
  "reactions_kcal_mol": [
    {
      "product": "C=C(C)/C(=C\\S)CC",
      "barrier": 28,
      "reaction_energy": 5,
      "error": 1,
      "type": "[1,5] hydrogen shift"
    },
    {
      "product": "CC[C@]12S[C@H]1C2(C)C",
      "barrier": 54,
      "reaction_energy": 24,
      "error": 1
    },
    {
      "product": "C=C(C)C1(CC)CS1",
      "barrier": 60,
      "reaction_energy": 2,
      "error": 2
    },
    {
      "product": "CC(C)C1(C=S)CC1",
      "barrier": 69,
      "reaction_energy": 9,
      "error": 2
    },
    {
      "product": "C.C=C(C)C(=C)C=S",
      "barrier": 83,
      "reaction_energy": 23,
      "error": 1,
      "type": "loss of methane"
    }
  ]
}

---

{
  "reactant": "C=CCOC/C=C/N(C)C",
  "reactions_kcal_mol": [
    {
      "product": "C=CC.CN(C)/C=C/C=O",
      "barrier": 45,
      "reaction_energy": -7,
      "error": 1,
      "type": "loss of propene"
    }
  ]
}

---

{
  "reactant": "B1CCCO1",
  "reactions_kcal_mol": [
    {
      "product": "[BH2-]1CCC=[O+]1",
      "barrier": 65,
      "reaction_energy": 38,
      "error": 1,
      "type": "hydrogen shift"
    },
    {
      "product": "BOCC=C",
      "barrier": 66,
      "reaction_energy": 28,
      "error": 1
    },
    {
      "product": "C=CCBO",
      "barrier": 81,
      "reaction_energy": 6,
      "error": 1
    },
    {
      "product": "B=O.C1CC1",
      "barrier": 81,
      "reaction_energy": 26,
      "error": 2
    },
    {
      "product": "C=COBC",
      "barrier": 86,
      "reaction_energy": 14,
      "error": 2
    },
    {
      "product": "CB1CCO1",
      "barrier": 87,
      "reaction_energy": 6,
      "error": 1
    },
    {
      "product": "CCCB=O",
      "barrier": 88,
      "reaction_energy": -16,
      "error": 1
    }
  ]
}